Isomers by computed energy, kcal/mol (gas phase, no zero-point energy; best shapes found; from a machine-learned potential, ±0.7 kcal/mol)

| isomer | energy |
|---|---|
| CN[C@H](S)[C@H](C)CC(=O)O | 0.0 |
| C[C@@H]1CC(O)(O)N(C)[C@@H]1S | 6.6 |
| CCCC(O)(O)N(C)C=S | 8.0 |
| CC1CC(O)(O)[NH+](C)C1[S-] | 18.1 |

---

| isomer | energy |
|---|---|
| CC1=NC(N=N)=CCN1C | 0.0 |
| C=C1N=C(N=N)CCN1C | 7.9 |
| C=C1[N-]/C(=N/N)CC=[N+]1C | 34.5 |
| C=C1[N-]C(N=N)=CC[NH+]1C | 39.9 |
| CN1CCC2=NNCC1=N2 | 48.8 |
| C=C1[N-]C(N=N)CC[N+]1=C | 53.4 |

---

| isomer | energy |
|---|---|
| C=C=C=C(C)/C(O)=C/C(=O)Br | 0.0 |
| C=C=C=C(C)C(=O)/C(O)=C/Br | 15.6 |
| C=C=C=C(C)[C@@]1(O)C(=O)[C@@H]1Br | 52.8 |

---

| isomer | energy |
|---|---|
| CC1(C)CCC(O)=CS1 | 0.0 |
| CCC(C)(C)SC=C=O | 14.3 |
| CC(C)=CCC(O)C=S | 22.1 |
| C=C(C)CCC(O)C=S | 23.7 |
| CC1(C)CCC(O)[C]S1 | 46.1 |

---

| isomer | energy |
|---|---|
| CC[C@@]1(O)C=N[C@H](C)N1 | 0.0 |
| CC[C@@H]1C=[N+]([O-])[C@@H](C)N1 | 38.9 |
| CCC1=CN(O)C(C)N1 | 42.1 |
| C/C=[N+](/O)[CH-]C(=N)CC | 71.6 |

---

| isomer | energy |
|---|---|
| CC1CC(=C=O)CC(=N)O1 | 0.0 |
| CC1CC(=C=O)C(=N)CO1 | 5.9 |
| C[C@@H]1CC(=C=O)[C@H](C=O)N1 | 7.1 |
| CC1CC(=C=O)C=NCO1 | 12.3 |
| C[C@@H]1CC(=C=O)[C@H]2N[C@H]2O1 | 24.6 |
| C[C@@H]1CC2=C[C@@H](NC2=O)O1 | 28.0 |
| C/C=C/C(=C=O)[C@H]1N[C@H]1O | 34.6 |
| C[C@@H](O)CC(=C=O)[C@@H]1C=N1 | 45.1 |